Isomers by computed energy, kcal/mol (gas phase, no zero-point energy; best shapes found; from a machine-learned potential, ±0.6 kcal/mol)

isomer,energy
O=C/C=C\C=N\CO,0.0
O=CCC=C=NCO,9.9
OCN=C=CC1CO1,31.8

isomer,energy
C=C(C)C1(Cl)CCSC1,0.0
C=C(C)[C@H]1CSC[C@H]1Cl,0.8
C=C(C)[C@H]1CCS[C@H]1Cl,2.4
C=C(C)C(Cl)(C=S)CC,19.9

isomer,energy
Cc1ccc(C[NH3+])cc1,0.0
CC1C=CC(=C[NH3+])C=C1,31.4
C[C+]1C=CC(CN)C=C1,34.9

isomer,energy
C/C=C(/CCN)C(=O)S,0.0
C=C/C(CCN)=C(\O)S,14.6
C/C=C1\C[C@H](N)[C@]1(O)S,16.9